Loss of ethanol: 9 computed examples (gas phase, electronic energies; products apart; closed-shell steps only; from a machine-learned potential, ±3 kJ/mol)

reaction energy, barrier in kJ/mol
CCOC(N)(O)NS → CCO.NC(=O)NS: -26, 153
CCO[C@H](O)O[C@H](C)[C@H](N)O → CCO.C[C@@H](OC=O)[C@H](N)O: 6, 184
C=C([C@H](O)F)[C@H](O)OCC → C=C(C=O)C(O)F.CCO: 51, 196
CCOC(N)(O)NS → CCO.N/C(O)=N/S: 30, 217
C/C=C(\N=N/C)OCC → C=NN=C=CC.CCO: 73, 236
CCOC([SiH3])C(N)=C=O → CCO.NC(=C=O)C=[SiH2]: 119, 254
CCOC(Cl)NCN → CCO.NC/N=C/Cl: 80, 261
CCO[C@](C)(N=C=O)[C@H](O)F → C=C(N=C=O)C(O)F.CCO: 96, 319
CNC(C)=C=C(O)C(C)O → C/N=C(\C)C#CO.CCO: 151, 369